Addition, calculated (gas phase, electronic energies; relative to separate molecules; closed-shell steps only; ±0.8 kcal/mol)

(reaction energy; kcal/mol)
- C/C(O)=C(/P)Br.C=C/C=C(/F)Br → C[C@H](/C=C(/F)Br)[C@@](C)(O)C(=P)Br: -16.6
- C=CO.CSC(=O)CC(N)=O → CSC(=O)CC(N)(O)CC=O: -7.1
- C=P.CSC(=O)CB(O)O → C/[S+]=C(\C=[B-](O)O)OCP: 0.7
- CC1CC=C1F.OC/N=C(\F)Br → C[C@H]1C[C@H]([C@](F)(Br)/N=C\O)[C@H]1F: -43.7
- C=COC.CC#CCC(=O)SC → COC(C)C(C)=C=CC(=O)SC: -25.2
- CN.CSC(=O)CS(C)(=O)=O → CNC(O)(CS(C)(=O)=O)SC: -4.2
- COCNC=O.S=C=C1OCP1 → COCNCOC(=S)C1=PCO1: -20.9
- CSC(=O)CC(C)=O.O=CO → C=C(CC(=O)SC)OC(O)O: 11.1
- CSC(=O)CC(F)(F)F.c1c[nH]cn1 → CS/C(=C/C(F)(F)F)OC1CN=CN1: 22.4
- C=C/C=C\OC.CSC(=O)CBr → COC/C=C\CC(Br)C(=O)SC: -18.7
- C#N.CSC(=O)CC(F)F → CSC(O)(C#N)CC(F)F: -1.2
- CSC(=O)Cc1ccc(Cl)cc1.S → CSC(=O)C[C@H]1C=CC(Cl)=C[C@@H]1S: 12.9
- CS.CSC(=O)CC1CO1 → CSO[C@H](C[C@H]1CO1)SC: 14.9
- CP(C)C.CSC(C)=O → CSC(C)(O)CP(C)C: -3.4
- C=CC=C.CSC(=O)CS(C)(=O)=O → C=C=CCS(C)(=O)(O)CC(=O)SC: 66.6